[R]c1ccccc1 with ozone (addition): calculated barriers for 5 substituents R (electronic energies, gas phase; relative to separate molecules; lowest routes found)

R = propargyl: C#CCc1ccccc1.O=[O+][O-] → C#CCc1cccc(OOO)c1

barrier, eV
O=[O+][O-].OCc1ccccc1 → OCc1cccc(OOO)c1: 1.43 ± 0.09
O=[O+][O-].c1ccc(-c2ccccc2)cc1 → OOOc1cccc(-c2ccccc2)c1: 1.44 ± 0.09
O=C(O)Cc1ccccc1.O=[O+][O-] → O=C(O)Cc1cccc(OOO)c1: 1.45 ± 0.09
C#CCc1ccccc1.O=[O+][O-] → C#CCc1cccc(OOO)c1: 1.46 ± 0.09
FC(F)c1ccccc1.O=[O+][O-] → OOOc1cccc(C(F)F)c1: 1.49 ± 0.09